Computed reactant, transition state and product (gas phase, electronic energies; ±1.3 kcal/mol)

CCC1=C(C)N(C)O1 → CCC(=O)/C(C)=N/C (ring opening)

19
reactant, positions in Å
C 0.8 2.4 -0.9
C 1.4 1.3 -0.1
C 0.6 0.1 -0.2
O 0.4 -0.6 -1.4
N -0.3 -1.7 -0.6
C -1.7 -1.7 -1.0
C -0.0 -0.8 0.6
C -0.4 -1.1 2.0
H 1.5 3.3 -0.9
H 0.7 2.1 -2.0
H -0.2 2.7 -0.6
H 2.4 1.1 -0.4
H 1.5 1.6 0.9
H -2.1 -0.7 -1.0
H -2.2 -2.4 -0.3
H -1.7 -2.2 -2.0
H 0.0 -2.1 2.3
H -0.0 -0.3 2.6
H -1.5 -1.2 2.1

19
transition state, 19 kcal/mol above the reactant
C 1.1 2.6 -0.8
C 1.5 1.3 -0.1
C 0.5 0.2 -0.4
O 0.3 -0.2 -1.6
N -0.3 -1.7 -0.7
C -1.7 -2.2 -0.8
C -0.1 -0.8 0.4
C -0.6 -0.8 1.7
H 1.8 3.4 -0.6
H 1.0 2.4 -1.9
H 0.1 2.9 -0.5
H 2.5 1.0 -0.4
H 1.5 1.5 1.0
H -2.4 -1.4 -0.7
H -1.8 -2.9 0.0
H -1.8 -2.7 -1.7
H -0.4 -1.8 2.2
H -0.2 -0.0 2.3
H -1.7 -0.7 1.8

19
product, -57 kcal/mol relative to the reactant
C 2.2 2.0 -1.0
C 1.5 0.8 -0.5
C 0.0 0.9 -0.4
O -0.6 1.9 -0.7
N -0.1 -1.4 0.4
C -0.8 -2.5 0.8
C -0.8 -0.3 0.1
C -2.2 -0.1 0.3
H 3.3 1.9 -1.1
H 1.8 2.3 -2.0
H 2.0 2.9 -0.3
H 1.7 -0.1 -1.2
H 1.9 0.4 0.5
H -1.7 -2.7 0.3
H -1.0 -2.4 1.9
H -0.1 -3.4 0.7
H -2.5 -0.5 1.3
H -2.5 0.9 0.2
H -2.8 -0.7 -0.5

Changing bonds at start, saddle and product (Å; atoms numbered as listed): O4-N5 1.48, 1.89, 3.46